Calculated relative energies of isomers, kcal/mol (gas phase, electronic energies; best shapes found; ±0.5 kcal/mol)

| isomer | energy |
|---|---|
| N#CC(Cl)C[S-] | 0.0 |
| N#C[C-](Cl)CS | 19.5 |
| N#CSC[CH-]Cl | 46.3 |

---

| isomer | energy |
|---|---|
| N=C(F)/C=C\C=N\N | 0.0 |
| C=CC(N=N)C(=N)F | 14.9 |
| N=C(F)C1C=CN1N | 28.4 |
| N[C@]1(F)NN2C=C[C@H]21 | 41.6 |

---

| isomer | energy |
|---|---|
| [O-][C@H]1CSC[C@@H]1Cl | 0.0 |
| [S-]C[C@H](Cl)[C@@H]1CO1 | 12.1 |
| C=CC(Cl)CS[O-] | 16.4 |
| [O-]C[C@H]1SC[C@@H]1Cl | 23.5 |
| [O-]C/C=C(\Cl)CS | 31.9 |

---

| isomer | energy |
|---|---|
| [SiH3]c1ccc[nH]1 | 0.0 |
| [SiH3]C1C=CC=N1 | 14.1 |
| [SiH3]C1=NCC=C1 | 18.5 |
| [SiH2]=C1C=CCN1 | 39.4 |

---

| isomer | energy |
|---|---|
| O[B-](O)=C1C=NC=[S+]1 | 0.0 |
| OB(O)C=C=NC=S | 40.4 |
| OB1OC12CN=CS2 | 52.5 |
| OB(O)C1[C]N=CS1 | 71.3 |

---

| isomer | energy |
|---|---|
| CP(C)C(Cl)C[S-] | 0.0 |
| CP(C)SC[CH-]Cl | 32.8 |
| CP(C)[C-](Cl)CS | 33.0 |